Computed reactions, easiest found (gas phase, electronic energies; products apart; closed-shell steps only)

CC(=S)C(C)OC#N
* C/C=C(/C)SN=C=O, activation energy 19.9 ± 0.6 kcal/mol, energy change -13.9 ± 0.6 kcal/mol  ([3,3] sigmatropic shift)
* C=CC(C)=S.N=C=O, activation energy 31.1 ± 0.6 kcal/mol, energy change -10.0 ± 0.6 kcal/mol  (loss of isocyanic acid)
* C=C1SC1C.N=C=O, activation energy 39.4 ± 0.7 kcal/mol, energy change -0.1 ± 0.6 kcal/mol  (loss of isocyanic acid)
* C[C@H]1S[C@@]1(C)N=C=O, activation energy 42.5 ± 0.7 kcal/mol, energy change -26.4 ± 0.6 kcal/mol
* C=C(S)C(C)OC#N, activation energy 60.7 ± 0.6 kcal/mol, energy change 2.8 ± 0.6 kcal/mol  ([1,3] hydrogen shift)

CC1=C[C@](C)([C@H](C)F)ON1
* C=CC1(C)C=C(C)NO1.F, activation energy 59.2 ± 0.7 kcal/mol, energy change 17.7 ± 0.7 kcal/mol  (loss of hydrogen fluoride)
* CCF.Cc1cc(C)on1, activation energy 66.1 ± 0.7 kcal/mol, energy change -10.1 ± 0.7 kcal/mol
* C=CF.CC1=CC(C)NO1, activation energy 70.8 ± 0.7 kcal/mol, energy change 28.7 ± 0.7 kcal/mol

CC1(Br)CCC(=C=S)C1=O
* CC1(Br)CCC2=C1OC2=S, activation energy 43.9 ± 0.7 kcal/mol, energy change 42.2 ± 0.7 kcal/mol  (ring closure (ring of 4))
* Br.C=C1CCC(=C=S)C1=O, activation energy 50.6 ± 0.7 kcal/mol, energy change 22.3 ± 0.7 kcal/mol  (loss of hydrogen bromide)
* Br.CC1=CCC(=C=S)C1=O, activation energy 51.4 ± 0.7 kcal/mol, energy change 14.6 ± 0.7 kcal/mol  (loss of hydrogen bromide)
* CC(Br)(C#[O+])CCC#C[S-], activation energy 77.3 ± 2.1 kcal/mol, energy change 75.3 ± 2.1 kcal/mol  (ring opening)
* CC(Br)(C=O)CC=C=C=S, activation energy 95.6 ± 0.9 kcal/mol, energy change 37.9 ± 0.7 kcal/mol
* CC1=CCC(=C=S)C1(O)Br, activation energy 108.3 ± 2.1 kcal/mol, energy change 14.8 ± 0.7 kcal/mol